Addition, calculated (electronic energies, gas phase; relative to separate molecules; closed-shell steps only)

barrier, reaction energy in kcal/mol
O=[O+][O-].c1c[nH]c(C2CCC2)c1 → OOOC1(C2CCC2)C=CC=N1: 7.5 ± 2.2, -29.9 ± 0.8
Cl.NC(=O)c1ccc[nH]1 → NC(O)(Cl)c1ccc[nH]1: 14.7 ± 0.6, 10.1 ± 0.6
C=CN(C)C.Fc1ccc[nH]1 → C[C@H](N(C)C)[C@]1(F)C=CC=N1: 23.8 ± 0.8, -6.8 ± 0.8
COCc1ccc[nH]1.O=CO → COCC1(OC=O)CC=CN1: 27.1 ± 0.8, 5.4 ± 0.8
Cl.Fc1ccc[nH]1 → FC1=CCC(Cl)N1: 28.7 ± 0.5, -1.0 ± 0.5
CC(=O)O.Cc1ccc[nH]1 → CC(=O)OC1CC=C(C)N1: 32.2 ± 0.7, 3.0 ± 0.7
C=P.O=C(O)Cc1ccc[nH]1 → CPC1C=CN=C1CC(=O)O: 32.4 ± 0.8, -15.9 ± 0.8
C=P.N#Cc1ccc[nH]1 → CPC1C=CN=C1C#N: 32.6 ± 0.6, -11.2 ± 0.6
C#CCc1ccc[nH]1.Cl → C=C(Cl)Cc1ccc[nH]1: 33.8 ± 0.6, -32.0 ± 0.6
CC(=O)c1ccc[nH]1.Cl → CC(=O)C1(Cl)CC=CN1: 34.0 ± 0.6, 12.2 ± 0.6
C=CO.[SiH3]c1ccc[nH]1 → O=CC[C@H]1C=CN[C@@H]1[SiH3]: 35.9 ± 0.6, -1.5 ± 0.6
BO.Nc1ccc[nH]1 → NC1(BO)C=CCN1: 37.0 ± 0.6, -6.5 ± 0.6
C=CCC#CO.OCC1C=NC1 → C=CC/C(=C\O)[C@H]1N=C[C@H]1CO: 37.6 ± 0.8, -49.4 ± 0.8
CC(=O)Oc1ccc[nH]1.[SiH4] → CC(=O)O[C@H]1C=C[C@H]([SiH3])N1: 38.5 ± 0.7, -8.0 ± 0.7
Fc1ccc[nH]1.[SiH4] → FC1([SiH3])C=CCN1: 39.6 ± 0.5, -8.4 ± 0.5
C=COC.ClCc1ccc[nH]1 → CO[C@H](C)[C@@H]1C=CN=C1CCl: 41.3 ± 0.8, -8.0 ± 0.8
Oc1ccccc1.[SiH3]c1ccc[nH]1 → OC1=CC([SiH2]c2ccc[nH]2)C=CC1: 45.3 ± 0.9, 0.6 ± 0.9
C=CC=C.ClCc1ccc[nH]1 → C=CCCC1C=CN/C1=C/Cl: 47.1 ± 0.8, 1.0 ± 0.8
CN/N=C\C#N.NC/C=N\F → CN/N=C\C(=N)NC/C=N\F: 48.5 ± 0.8, -15.4 ± 0.8
O=Cc1ccc[nH]1.P → O=CC1(P)CC=CN1: 50.3 ± 0.6, 6.7 ± 0.6
O=C(O)Cc1ccc[nH]1.c1ccoc1 → O=C(O)CC1=C[C@H]([C@@H]2C=COC2)C=N1: 53.1 ± 1.0, 10.4 ± 1.0
C=C/N=C/N=O.NCCCCF → C=CN(CN=O)C(CF)CCN: 60.6 ± 2.2, -12.7 ± 2.2
c1cc[nH]c1.c1ccoc1 → C1=CC(c2ccoc2)NC1: 63.3 ± 0.7, 4.5 ± 0.7
C#N.[SiH3]c1ccc[nH]1 → N=Cn1cccc1[SiH3]: 68.0 ± 0.6, -9.9 ± 0.6
FC(F)(F)c1ccc[nH]1.c1ccoc1 → FC(F)(F)[C@]1([C@@H]2CC=CO2)C=C=CN1: 101.5 ± 1.0, 65.5 ± 1.0